Lowest calculated barriers found (electronic energies, gas phase; products apart; closed-shell steps only; machine-learned potential)

# N#C[C@@H]1CC[C@@H](Cl)C1=O

| product | barrier (kcal/mol) | reaction energy (kcal/mol) | kind |
|---|---|---|---|
| Cl.N#CC1CC=CC1=O | 60.5 ± 0.6 | +10.7 ± 0.6 | loss of hydrogen chloride |
| N#C[C@@H]1C[C@@H](Cl)CC1=O | 72.3 ± 0.7 | -3.4 ± 0.6 |  |
| N#CC1=C(O)C(Cl)CC1 | 73.2 ± 0.6 | +0.5 ± 0.6 | [1,3] hydrogen shift |
| N#CC1CCC(Cl)=C1O | 82.6 ± 0.6 | +5.1 ± 0.6 | [1,3] hydrogen shift |
| N=C=CCCC(Cl)=C=O | 83.1 ± 0.6 | +50.3 ± 0.6 |  |
| C=CC(Cl)C(=O)C=C=N | 86.1 ± 0.6 | +36.1 ± 0.6 |  |
| N#CC(=C=O)CCCCl | 87.0 ± 0.6 | +16.8 ± 0.6 |  |
| N#CCCCC(Cl)=C=O | 88.1 ± 0.6 | +23.2 ± 0.6 |  |

# O=C1[C@@H](Cl)CC[C@@H]1C(F)(F)F

| product | barrier (kcal/mol) | reaction energy (kcal/mol) | kind |
|---|---|---|---|
| Cl.O=C1C=CCC1C(F)(F)F | 60.2 ± 0.8 | +10.7 ± 0.8 | loss of hydrogen chloride |
| F.O=C1C(=C(F)F)CCC1Cl | 71.2 ± 0.8 | +26.7 ± 0.8 | loss of hydrogen fluoride |
| O=C1C[C@@H](Cl)C[C@@H]1C(F)(F)F | 71.3 ± 0.8 | -3.3 ± 0.8 |  |
| OC1=C(C(F)(F)F)CCC1Cl | 76.0 ± 0.8 | +5.2 ± 0.8 | [1,3] hydrogen shift |
| OC1=C(Cl)CCC1C(F)(F)F | 79.0 ± 0.8 | +4.6 ± 0.8 | [1,3] hydrogen shift |
| O=CC(Cl)C/C=C\C(F)(F)F | 91.5 ± 2.1 | +22.9 ± 0.8 |  |